Isomers, calculated energies in kcal/mol (electronic energies, gas phase; best shapes found; from a machine-learned potential)

| isomer | energy |
|---|---|
| C/N=C(\Cl)C(C)(C)CN | 0.0 |
| C/C(CN)=C(/Cl)N(C)C | 16.9 ± 0.6 |
| C[C@@H]1[C@H](N)[C@@]1(Cl)N(C)C | 22.4 ± 0.6 |
| CN(C)[C@@H](Cl)[C@]1(C)CN1 | 26.8 ± 0.6 |

---

| isomer | energy |
|---|---|
| CC1(C)CCNC1S | 0.0 |
| C=CC(C)(C)C(N)S | 11.5 ± 0.6 |
| C=CC(C)(C)C([NH3+])[S-] | 30.3 ± 0.6 |

---

| isomer | energy |
|---|---|
| C=CC(SCN)=C(N)N | 0.0 |
| C=CC(=S)C(N)(N)CN | 7.3 ± 0.6 |
| NCC(N)(N)C1=CCS1 | 8.9 ± 0.6 |

---

| isomer | energy |
|---|---|
| NN1C=CSNC1=O | 0.0 |
| N/N=C/CSN=C=O | 12.1 ± 0.6 |
| NN1C=CSN=C1O | 13.2 ± 0.6 |
| NN/C=C\SN=C=O | 18.6 ± 0.6 |
| N=[N+]1[CH-]CSNC1=O | 29.6 ± 0.6 |
| NN1[C]CSNC1=O | 38.4 ± 0.6 |
| [NH-]N1CC=[S+]NC1=O | 48.2 ± 2.1 |
| [NH3+]N1[C-]=CSNC1=O | 57.0 ± 0.6 |

---

| isomer | energy |
|---|---|
| BOCCCCl | 0.0 |
| [BH3-]/[O+]=C/CCCl | 41.4 ± 0.4 |
| [BH3-][OH+]/C=C\CCl | 52.1 ± 0.4 |

---

| isomer | energy |
|---|---|
| CC(=O)C1OCCC1=N | 0.0 |
| CC(=O)COCCC#N | 2.5 ± 0.6 |
| CC(=O)COC(C)C#N | 3.1 ± 0.6 |
| CC1=COCCC(=N)O1 | 12.1 ± 0.6 |
| C=C(O)COCCC#N | 13.6 ± 0.6 |
| CC(=O)COCC=C=N | 29.3 ± 0.6 |
| CC1(O)COCC=C=N1 | 38.1 ± 0.6 |
| CC(=O)C1N[C]CCO1 | 39.1 ± 0.7 |